Calculated reaction path (electronic energies, gas phase; ±3 kJ/mol)

C=C(C=O)/C=C1/NC1CO → N=C1C=C(C=O)CC1CO ([1,5] shift of a group)

Start (Å)
C -0.444 2.071 0.133
C 0.674 1.639 0.734
C 1.459 2.607 1.554
O 1.166 3.768 1.708
C 1.216 0.281 0.660
C 0.496 -0.802 0.393
N 0.591 -2.190 0.255
C -0.725 -1.482 0.023
C -1.253 -1.379 -1.378
O -1.925 -2.557 -1.782
H -1.034 1.427 -0.504
H -0.765 3.092 0.283
H 2.363 2.190 2.033
H 2.271 0.147 0.871
H 1.045 -2.459 -0.614
H -1.459 -1.718 0.783
H -0.431 -1.129 -2.057
H -1.994 -0.584 -1.440
H -1.328 -3.300 -1.680

Saddle point (Å), 136 kJ/mol above the start
C -0.342 1.688 -0.026
C 0.831 1.375 0.608
C 1.362 2.278 1.665
O 0.797 3.272 2.057
C 1.476 0.117 0.422
C 0.615 -0.922 0.203
N 0.618 -2.254 0.116
C -0.824 -0.790 0.003
C -1.432 -1.006 -1.346
O -2.041 -2.277 -1.448
H -0.564 1.306 -1.008
H -0.938 2.513 0.339
H 2.336 1.976 2.090
H 2.519 -0.045 0.656
H 1.310 -2.627 -0.537
H -1.475 -0.951 0.858
H -0.672 -0.859 -2.119
H -2.228 -0.276 -1.500
H -1.422 -2.900 -1.053

Product (Å), -218 kJ/mol from the start
C -0.535 1.100 0.231
C 0.880 1.061 0.734
C 1.618 2.261 1.153
O 1.140 3.373 1.115
C 1.401 -0.178 0.718
C 0.410 -1.127 0.196
N 0.559 -2.355 -0.125
C -0.898 -0.380 0.013
C -1.526 -0.666 -1.346
O -1.927 -2.009 -1.474
H -0.579 1.669 -0.701
H -1.194 1.606 0.935
H 2.649 2.094 1.505
H 2.408 -0.449 1.005
H 1.509 -2.673 0.051
H -1.591 -0.722 0.783
H -0.812 -0.386 -2.131
H -2.417 -0.053 -1.471
H -1.168 -2.547 -1.210

Changing bonds at start, saddle and product (Å; atoms numbered as listed): N7–C8 1.51, 2.06, 2.46; C1–C8 3.56, 2.52, 1.54